Computed activation energies (gas phase, no zero-point energy; relative to separate molecules; closed-shell steps only; from a machine-learned potential)

reactant: CO/C(C#[CH:1])=C1\C(F)CC[CH2:2]1
product: COC(=C=[CH2:1])C1=[CH:2]CCC1F
bonds: broken C2–H3; formed C1–H3
barrier: 44.7 ± 0.8 kcal/mol

---

reactant: FC(=C=C=[S:2])C=[CH2:1]
product: FC1=C[CH2:1][S:2]C#C1
bonds: formed C1–S2
barrier: 37.9 ± 0.5 kcal/mol

reactant: FC(C=[CH2:1])=[C:2]=C=S
product: FC1=C[CH2:1][C:2]1=C=S
bonds: formed C1–C2
barrier: 38.7 ± 0.7 kcal/mol

reactant: C=[CH:1][C:2](=C=C=S)[F:3]
product: C=[C:1]=[C:2]=C=C=S.[FH:3]
bonds: broken C1–H4, C2–F3; formed F3–H4
barrier: 70.2 ± 0.5 kcal/mol

reactant: C=[CH:1]C(F)=C=C=[S:2]
product: C=[C:1]=C(F)C#C[SH:2]
bonds: broken C1–H3; formed S2–H3
barrier: 70.8 ± 0.6 kcal/mol

---

reactant: CO/C(=N/C(Br)=[S:1])[O:2][NH2:3]
product: COC(/N=C(/Br)[S:1][NH2:3])=[O:2]
bonds: broken O2–N3; formed S1–N3
barrier: 41.2 ± 2.1 kcal/mol

---

reactant: BrCC1([OH:5])CO1.S1[C@@:2]2([OH:1])[C@H]([SH:4])[C@@H:3]12
product: BrCC1([OH:5])CO1.S1[C:2](=[O:1])C([SH:4])[CH2:3]1
bonds: broken O1–H6, C2–C3, S4–H7, O5–H8; formed C3–H7, S4–H8, H6–O5
barrier: 39.5 ± 0.8 kcal/mol

---

reactant: C[CH:1](C(=O)OO)[S:2][NH2:3]
product: C[C:1](C(=O)OO)=[S:2].[NH3:3]
bonds: broken C1–H4, S2–N3; formed N3–H4
barrier: 48.4 ± 0.6 kcal/mol

reactant: CC(SN)[C:1](O[OH:3])=[O:2]
product: CC(SN)[C:1]1([OH:2])O[O:3]1
bonds: broken O3–H4; formed C1–O3, O2–H4
barrier: 50.5 ± 0.6 kcal/mol

reactant: C[CH:1]([S:2][NH2:3])[C:4](=O)OO
product: C[CH:1]=[S:2].O=[C:4](OO)[NH2:3]
bonds: broken C1–C4, S2–N3; formed N3–C4
barrier: 61.4 ± 0.6 kcal/mol

reactant: C[CH:1](SN)C(OO)=[O:2]
product: C/[C:1](SN)=C(/OO)[OH:2]
bonds: broken C1–H3; formed O2–H3
barrier: 77.4 ± 0.6 kcal/mol

---

reactant: COC1=C(N)N[CH2:1][NH:2]1
product: COC([C-](N)[NH+]=[CH2:1])=[NH:2]
bonds: broken C1–N2
barrier: 36.2 ± 0.6 kcal/mol

reactant: COC1=C(N)[NH:1]C[NH:2]1
product: COC1=C(N)[NH2+:1]C[N-:2]1
bonds: broken N2–H3; formed N1–H3
barrier: 63.7 ± 0.6 kcal/mol

reactant: COC1=C([NH2:1])[NH:2]CN1
product: COC1=C([NH-:1])[NH2+:2]CN1
bonds: broken N1–H3; formed N2–H3
barrier: 65.2 ± 0.6 kcal/mol